Calculated reactions, lowest barriers found (gas phase, no zero-point energy; products apart; machine-learned potential)

Start: O=C1CC=C(F)S1
* C=CC(F)=S.[C-]#[O+], reaction energy +18.1 ± 0.5 kcal/mol   activation energy 41.4 ± 0.5 kcal/mol
* O=C1CC1C(F)=S, reaction energy +37.9 ± 0.5 kcal/mol   activation energy 47.4 ± 0.5 kcal/mol
* O=C/C=C\C(F)=S, reaction energy +20.2 ± 0.5 kcal/mol   activation energy 54.6 ± 0.5 kcal/mol
* O=C=CCC(F)=S, reaction energy +20.8 ± 0.5 kcal/mol   activation energy 57.6 ± 0.5 kcal/mol
* F.O=C1CC#CS1, reaction energy +73.3 ± 0.5 kcal/mol   activation energy 101.8 ± 0.5 kcal/mol


Start: CCN(C(=O)F)C1(O)OS1
* CCN(C(=O)F)C(=O)OS, reaction energy -21.2 ± 0.7 kcal/mol   activation energy 13.2 ± 0.7 kcal/mol
* CC/[N+](C(=O)F)=C(\O)O[S-], reaction energy +12.7 ± 0.7 kcal/mol   activation energy 16.6 ± 0.7 kcal/mol
* CC/N=C(/O)F.O=C1OS1, reaction energy +27.2 ± 0.7 kcal/mol   activation energy 26.0 ± 0.7 kcal/mol
* CC/N=C(\F)OSC(=O)O, reaction energy -5.8 ± 0.7 kcal/mol   activation energy 33.0 ± 0.7 kcal/mol
* CCN(C(=O)F)C(=O)SO, reaction energy -30.2 ± 0.7 kcal/mol   activation energy 63.2 ± 2.4 kcal/mol


Start: OC(S)(S)/C=C/CCCS
* OC(=S)/C=C/CCCS.S, reaction energy -2.2 ± 0.7 kcal/mol   activation energy 35.6 ± 0.7 kcal/mol
* O.S=C(S)/C=C/CCCS, reaction energy -0.9 ± 0.7 kcal/mol   activation energy 37.3 ± 0.7 kcal/mol
* O[C@@]1(S)S[C@H]1CCCCS, reaction energy -5.5 ± 0.7 kcal/mol   activation energy 52.0 ± 0.7 kcal/mol
* OC(=S)C(S)CCCCS, reaction energy -15.8 ± 0.7 kcal/mol   activation energy 52.6 ± 0.7 kcal/mol
* OC(S)(S)C1CCCCS1, reaction energy -21.4 ± 0.7 kcal/mol   activation energy 55.2 ± 2.1 kcal/mol
* O/C(S)=C/C=C/CCS.S, reaction energy +11.6 ± 0.7 kcal/mol   activation energy 55.8 ± 0.8 kcal/mol
* C=S.CC/C=C/C(O)(S)S, reaction energy +25.9 ± 0.7 kcal/mol   activation energy 81.7 ± 0.7 kcal/mol


Start: C=C[C@@H](N)[C@H](C)N
* C/C=C/N.CC=N, reaction energy +15.0 ± 0.5 kcal/mol   activation energy 49.6 ± 0.5 kcal/mol
* C/C=C/N.C=CN, reaction energy +18.0 ± 0.5 kcal/mol   activation energy 58.3 ± 0.5 kcal/mol
* C=CC([NH3+])[C-](C)N, reaction energy +68.7 ± 0.5 kcal/mol   activation energy 72.0 ± 0.5 kcal/mol
* N[C@@H]1CCC[C@@H]1N, reaction energy -15.0 ± 0.5 kcal/mol   activation energy 103.0 ± 0.5 kcal/mol